Calculated reactions, lowest barriers found (electronic energies, gas phase; reactants and products apart; closed-shell steps only)

{"reactant": "C#C/N=C(/C)F.C=CB1OC1N", "reactions_kj_mol": [{"product": "C[C@@]1(F)N=C=CC[C@H]1B1O[C@@H]1N", "barrier": 93, "reaction_energy": -79, "error": 4, "type": "[4+2] cycloaddition"}, {"product": "C=C(C=C=N[C@@H](C)F)B1O[C@@H]1N", "barrier": 220, "reaction_energy": -146, "error": 4, "type": "addition"}]}

{"reactant": "C1=C[C@@H]2[C@H](C=C1)[C@@H]2c1cccs1", "reactions_kj_mol": [{"product": "C1=C[C@@H]2C(=C[C@H]3C=C[C@@H]2C=C3)S1", "barrier": 134, "reaction_energy": 41, "error": 4, "type": "[3,3] sigmatropic shift"}]}

{"reactant": "C/[B-](C#[O+])=C\\F.O=c1cno[nH]1", "reactions_kj_mol": [{"product": "CB1C(=O)O[C@@]2(C=NON2)[C@@H]1F", "barrier": 101, "reaction_energy": -78, "error": 4, "type": "[3+2] cycloaddition"}]}

{"reactant": "C[C@@H]1[C@H](O)[C@@H](C)C[C@H]1O", "reactions_kj_mol": [{"product": "C[C@H]1C=C[C@H](C)C1O.O", "barrier": 287, "reaction_energy": 49, "error": 2, "type": "loss of water"}, {"product": "CCC[C@@H](O)[C@H](C)C=O", "barrier": 347, "reaction_energy": 25, "error": 2}, {"product": "CC(C)[C@@H](O)[C@@H](C)C=O", "barrier": 347, "reaction_energy": 25, "error": 2}, {"product": "CC[C@H](O)[C@@H](C)CC=O", "barrier": 349, "reaction_energy": 24, "error": 2}, {"product": "CC[C@H](O)C[C@H](C)C=O", "barrier": 352, "reaction_energy": 19, "error": 2}]}

{"reactant": "CCC(C)C=S.N/C=C(/F)CN", "reactions_kj_mol": [{"product": "CC/C(C)=C/S[C@@H](N)[C@@H](F)CN", "barrier": 135, "reaction_energy": -100, "error": 4, "type": "addition"}, {"product": "CCC(C)CSN/C=C(/F)CN", "barrier": 219, "reaction_energy": -53, "error": 4, "type": "addition"}]}

{"reactant": "C=C(C)C(CC)CCCl", "reactions_kj_mol": [{"product": "C=CC(CC)C(=C)C.Cl", "barrier": 255, "reaction_energy": 83, "error": 3, "type": "loss of hydrogen chloride"}, {"product": "C=C.CC(C)=CCCCl", "barrier": 261, "reaction_energy": 107, "error": 3, "type": "loss of ethylene"}, {"product": "CCC1CCC=C1C.Cl", "barrier": 327, "reaction_energy": 1, "error": 3, "type": "loss of hydrogen chloride"}, {"product": "C=C(C)C(=C)CC.CCl", "barrier": 393, "reaction_energy": 90, "error": 9, "type": "loss of chloromethane"}, {"product": "CC[C@@H]1C[C@H](Cl)C[C@@H]1C", "barrier": 449, "reaction_energy": -60, "error": 3}]}